Easiest reactions found, calculated (gas phase, electronic energies; products apart, ions in contact; closed-shell steps only; machine-learned potential)

reaction, barrier, reaction energy (eV)
O=C(O)C/C=C(/[O-])Cl >> O=C=CCCl.O=[C-]O  2.85 ± 0.02  +2.54 ± 0.03
BN=C(CC)CCC >> CCCC1=NBCC1.[H][H]  2.11 ± 0.02  +1.01 ± 0.03
BN=C(CC)CCC >> BNC(=C)CC.C=C  2.57 ± 0.03  +1.01 ± 0.02
BN=C(CC)CCC >> BN/C(=C/CC)CC  3.08 ± 0.03  -0.11 ± 0.02
BN=C(CC)CCC >> B/N=C\CC.C=CC  3.51 ± 0.09  +1.21 ± 0.02
BN=C(CC)CCC >> BNC1(CC)CCC1  4.29 ± 0.02  +0.14 ± 0.02
NC(=O)SN1N[C@@H]2S[C@@H]21 >> N=CS/C=N/SC(N)=O  1.68 ± 0.03  -1.56 ± 0.03
NC(=O)SN1N[C@@H]2S[C@@H]21 >> N=C(O)SN1N[C@@H]2S[C@@H]21  2.33 ± 0.03  +0.64 ± 0.03
NC(=O)SN1N[C@@H]2S[C@@H]21 >> NC(=O)SN1N=CC1S  2.48 ± 0.03  -0.33 ± 0.03
NC(=O)SN1N[C@@H]2S[C@@H]21 >> N1=C2SC2N1.NC(O)=S  2.50 ± 0.03  +2.60 ± 0.03
C[C@@H]1CCN[C@H](C)N1C >> C/C=N/CCC(C)NC  2.54 ± 0.03  +0.48 ± 0.03
C[C@@H]1CCN[C@H](C)N1C >> C=NC(C)N(C)C(C)C  4.80 ± 0.03  +0.81 ± 0.03
C/C(CBr)=C(\N)NN >> C=C(C)/C(N)=[NH+]/N.[Br-]  0.29 ± 0.02  -0.43 ± 0.03
C/C(CBr)=C(\N)NN >> C/C(=C/Br)C(=N)N.N  2.25 ± 0.09  -0.53 ± 0.03
C/C(CBr)=C(\N)NN >> CC(=C=NN)CBr.N  2.88 ± 0.03  +1.14 ± 0.02
C/C(CBr)=C(\N)NN >> CC(CBr)C1(N)NN1  2.89 ± 0.03  +0.36 ± 0.02
C#CC(/C=C/C)CCC >> CCCC1=CC(C)C=C1  2.91 ± 0.02  -1.51 ± 0.02
C#CC(/C=C/C)CCC >> C#CC.C=C=CCCC  2.98 ± 0.02  +1.50 ± 0.02
C#CC(/C=C/C)CCC >> C#C/C(=C\CC)CCC  3.65 ± 0.02  -0.18 ± 0.02
C#CC(/C=C/C)CCC >> C#C.CC=C=CCCC  4.81 ± 0.09  +1.65 ± 0.02
CB1CCCC1(C)Cl >> CC1(C)CCCB1Cl  1.02 ± 0.02  -0.91 ± 0.02
CB1CCCC1(C)Cl >> CB(Cl)C1(C)CCC1  1.16 ± 0.02  -0.14 ± 0.02
CB1CCCC1(C)Cl >> C/C=C/CCB(C)Cl  1.34 ± 0.02  -0.39 ± 0.02
CB1CCCC1(C)Cl >> CB1CCC=C1C.Cl  1.49 ± 0.02  +0.62 ± 0.02
CB1CCCC1(C)Cl >> C=C1CCCB1C.Cl  1.67 ± 0.02  +0.92 ± 0.02
CB1CCCC1(C)Cl >> C=CCC(C)(Cl)BC  2.10 ± 0.03  +1.19 ± 0.02
CB1CCCC1(C)Cl >> CBCC/C=C(/C)Cl  2.37 ± 0.02  +1.19 ± 0.02
CC/C(C(C)=O)=C(/C)F >> CCC1=C(C)OC1(C)F  1.96 ± 0.03  +0.76 ± 0.03
CC/C(C(C)=O)=C(/C)F >> C=C=C(CC)C(C)=O.F  3.21 ± 0.03  +1.06 ± 0.03
CC/C(C(C)=O)=C(/C)F >> C=C.CC(O)=C=C(C)F  3.21 ± 0.03  +2.30 ± 0.03
CC/C(C(C)=O)=C(/C)F >> CCC1=C(C)OCC1F  3.27 ± 0.03  +0.08 ± 0.03
CC/C(C(C)=O)=C(/C)F >> C.C=C(F)C(=C=O)CC  3.58 ± 0.03  +1.17 ± 0.03